Calculated reaction path (gas phase, electronic energies; from a machine-learned potential, ±0.5 kcal/mol)

N=C(P)CPCl → NC(=P)CPCl ([1,3] hydrogen shift)

Start (Å)
N -1.3 -1.6 -0.5
C -0.6 -0.5 -0.4
P -1.5 1.1 -0.8
C 0.8 -0.4 0.1
P 0.8 0.0 1.9
Cl 2.8 0.4 2.1
H -0.8 -2.4 -0.3
H -0.5 1.6 -1.6
H -2.3 0.6 -1.8
H 1.4 0.3 -0.5
H 1.2 -1.4 0.0
H 0.4 1.4 1.7

Saddle point (Å), 40.7 kcal/mol above the start
N -1.3 -1.3 -0.7
C -0.5 -0.3 -0.5
P -1.6 1.2 -0.8
C 0.9 -0.3 0.0
P 0.7 0.1 1.8
Cl 2.8 0.2 2.3
H -1.0 -2.2 -0.3
H -0.9 1.8 -1.9
H -2.2 -0.4 -1.1
H 1.5 0.4 -0.5
H 1.3 -1.3 -0.0
H 0.6 1.5 1.6

Product (Å), -6.0 kcal/mol from the start
N -1.3 -1.4 -0.6
C -0.7 -0.1 -0.6
P -1.5 1.3 -1.0
C 0.7 -0.2 -0.2
P 0.7 0.2 1.6
Cl 2.8 0.1 2.0
H -0.9 -2.1 -0.1
H -0.4 2.1 -0.9
H -2.3 -1.4 -0.7
H 1.3 0.5 -0.8
H 1.1 -1.2 -0.3
H 0.7 1.6 1.4

Bond lengths, start to saddle to product (Å; atoms in order): P3–H9 1.41, 1.76, 2.82; N1–H9 2.71, 1.34, 1.00


C/C=C(/O)C(N)C#CN → CC[C@@]1(O)C(=C=N)[C@@H]1N

Start (Å)
C 1.8 -1.0 1.5
C 1.8 -0.9 0.0
C 1.1 -0.1 -0.7
O 1.2 -0.1 -2.1
C 0.0 0.9 -0.2
N -0.0 2.0 -1.1
C -1.3 0.3 -0.1
C -2.3 -0.3 0.0
N -3.6 -0.9 0.1
H 2.8 -0.9 2.0
H 1.1 -0.3 2.0
H 1.4 -2.0 1.8
H 2.5 -1.5 -0.5
H 0.7 0.7 -2.4
H 0.3 1.2 0.8
H 0.7 2.7 -0.9
H -0.9 2.5 -1.1
H -4.0 -0.9 1.1
H -3.6 -1.8 -0.3

Saddle point (Å), 39.0 kcal/mol above the start
C 0.8 -1.2 1.5
C 0.5 -1.3 -0.0
C 0.5 -0.1 -0.7
O 0.7 -0.1 -2.0
C 0.1 1.3 -0.2
N 0.4 2.3 -1.2
C -1.4 1.0 -0.1
C -2.0 -0.1 0.2
N -2.1 -1.4 0.2
H 1.8 -0.9 1.7
H 0.1 -0.5 2.0
H 0.6 -2.2 1.9
H 1.0 -2.1 -0.5
H 0.6 0.9 -2.3
H 0.5 1.5 0.8
H 1.2 2.8 -0.9
H -0.4 3.0 -1.2
H -2.4 -1.8 1.1
H -0.8 -1.6 -0.0

Product (Å), +4.5 kcal/mol from the start
C 1.0 -1.5 1.5
C 1.0 -1.4 -0.1
C 0.3 -0.3 -0.7
O 0.3 -0.3 -2.1
C 0.2 1.1 -0.1
N 0.3 2.2 -1.1
C -1.0 0.3 -0.1
C -2.2 0.2 0.2
N -3.5 0.2 0.3
H 1.4 -0.6 1.9
H -0.1 -1.5 1.8
H 1.5 -2.3 1.8
H 2.0 -1.4 -0.4
H 0.2 0.6 -2.4
H 0.7 1.3 0.9
H 1.2 2.7 -1.1
H -0.4 2.9 -0.9
H -3.8 -0.2 1.2
H 0.6 -2.3 -0.5

Changing bonds at start, saddle and product (Å; atoms numbered as listed): N9–H19 1.01, 1.36, 4.80; C2–H19 5.52, 1.38, 1.09; C3–C7 2.46, 2.24, 1.49